Easiest reactions found, calculated (gas phase, no zero-point energy; reactants and products apart; closed-shell steps only; from a machine-learned potential)

{"reactant": "CC[C@]1(C)[C@@H](F)[C@@]1(F)CC", "reactions_kj_mol": [{"product": "CC/C(C)=C/C(F)(F)CC", "reaction_energy": -82, "barrier": 226, "error": 3}, {"product": "C/C=C(/C)C(F)(CC)CF", "reaction_energy": -34, "barrier": 269, "error": 3}, {"product": "C/C=C(\\F)[C@H](F)[C@@H](C)CC", "reaction_energy": -45, "barrier": 285, "error": 9}]}
{"reactant": "C=C(CC)CC(C)=O", "reactions_kj_mol": [{"product": "CC=C1CC(C)(O)C1", "reaction_energy": 67, "barrier": 258, "error": 1}, {"product": "C=C(C)CC.C=C=O", "reaction_energy": 114, "barrier": 274, "error": 1, "type": "loss of ketene"}, {"product": "C=C(O)CC(=C)CC", "reaction_energy": 52, "barrier": 290, "error": 1, "type": "[1,3] hydrogen shift"}, {"product": "C=C(/C=C(/C)O)CC", "reaction_energy": 35, "barrier": 290, "error": 1, "type": "[1,3] hydrogen shift"}, {"product": "CCC1=CC(C)OC1", "reaction_energy": 20, "barrier": 304, "error": 8}]}
{"reactant": "C/C=C\\CC1(OC)CO1", "reactions_kj_mol": [{"product": "C/C=C\\C=C(/CO)OC", "reaction_energy": -54, "barrier": 226, "error": 2}, {"product": "C/C=C\\CC(C=O)OC", "reaction_energy": -58, "barrier": 232, "error": 2}, {"product": "C=CC(C)CC(=O)OC", "reaction_energy": -173, "barrier": 257, "error": 2}, {"product": "C/C=C\\C=C(\\CO)OC", "reaction_energy": -47, "barrier": 272, "error": 2}]}
{"reactant": "FC(=S)N1C=C1.N#CP1CCN1", "reactions_kj_mol": [{"product": "N#CP1NCC[C@H]2[C@H](C(F)=S)N21", "reaction_energy": -365, "barrier": 176, "error": 4}]}
{"reactant": "C/C=N/CC(C)(C)N", "reactions_kj_mol": [{"product": "C=NCC.CC(C)=N", "reaction_energy": 94, "barrier": 229, "error": 2}, {"product": "CC1NCC(C)(C)N1", "reaction_energy": -23, "barrier": 233, "error": 2}, {"product": "C=CNCC(C)(C)N", "reaction_energy": 24, "barrier": 288, "error": 2, "type": "[1,3] hydrogen shift"}, {"product": "C/C=N/C=C(C)C.N", "reaction_energy": 51, "barrier": 289, "error": 2, "type": "loss of ammonia"}, {"product": "C/C=N/C.CC(C)=N", "reaction_energy": 77, "barrier": 412, "error": 2}]}
{"reactant": "C=C1C[C@H](C)[C@]1(CC)OC", "reactions_kj_mol": [{"product": "C=O.CCC1=C(C)CC1C", "reaction_energy": 42, "barrier": 206, "error": 2, "type": "loss of formaldehyde"}, {"product": "C=CC(CC)(OC)C(=C)C", "reaction_energy": -7, "barrier": 246, "error": 9}]}
{"reactant": "CBC1(O)CO1.[O-]C(F)=C=[NH+]P", "reactions_kj_mol": [{"product": "CB[C@]1(O[C@@H](NP)C(=O)F)CO1", "reaction_energy": -210, "barrier": 38, "error": 4, "type": "addition"}]}
{"reactant": "CC1=NCCN1C", "reactions_kj_mol": [{"product": "C=C1NCCN1C", "reaction_energy": 47, "barrier": 293, "error": 2, "type": "[1,3] hydrogen shift"}, {"product": "CC1=N[CH-]C[NH+]1C", "reaction_energy": 240, "barrier": 305, "error": 2, "type": "hydrogen shift"}, {"product": "C=C1[N-]CC[NH+]1C", "reaction_energy": 213, "barrier": 320, "error": 2, "type": "[1,3] hydrogen shift"}, {"product": "C.CC1=NCC=N1", "reaction_energy": 33, "barrier": 328, "error": 9, "type": "loss of methane"}, {"product": "C/N=C(\\C)N1CC1", "reaction_energy": 130, "barrier": 338, "error": 9, "type": "[1,3] shift of a group"}, {"product": "C/C=N\\C(C)=N\\C", "reaction_energy": 64, "barrier": 357, "error": 2}, {"product": "C/C=N/C/C=N/C", "reaction_energy": 85, "barrier": 405, "error": 3}]}
{"reactant": "B[C@]1(C=C)[C@@H](C)[C@H]1F", "reactions_kj_mol": [{"product": "B/C(=C/C)C(F)C=C", "reaction_energy": -38, "barrier": 121, "error": 2}, {"product": "C=C[C@@H]1B[C@@H](C)[C@H]1F", "reaction_energy": -35, "barrier": 125, "error": 2}, {"product": "C[C@H]1B[C@@]12[C@@H](C)[C@H]2F", "reaction_energy": 63, "barrier": 127, "error": 2}, {"product": "C[C@H]1[C@@H](F)[C@]12BCC2", "reaction_energy": -8, "barrier": 162, "error": 2}, {"product": "B/C(=C\\C)C(F)C=C", "reaction_energy": -39, "barrier": 164, "error": 2}, {"product": "BC1=CC[C@@H](C)[C@H]1F", "reaction_energy": -127, "barrier": 176, "error": 9, "type": "[1,3] shift of a group"}, {"product": "BC(C=C)/C(F)=C\\C", "reaction_energy": -25, "barrier": 211, "error": 3}]}
{"reactant": "COC(=O)C(N)(Br)PO", "reactions_kj_mol": [{"product": "Br.COC(=O)/C(N)=P\\O", "reaction_energy": 45, "barrier": 107, "error": 3, "type": "loss of hydrogen bromide"}, {"product": "COC(=O)C(N)=[PH](O)Br", "reaction_energy": 5, "barrier": 112, "error": 3, "type": "[1,2] shift of a group"}, {"product": "CO[C@]1(O)OP[C@]1(N)Br", "reaction_energy": 98, "barrier": 185, "error": 3}, {"product": "Br.COC(=O)/C(N)=P/O", "reaction_energy": 39, "barrier": 243, "error": 3, "type": "loss of hydrogen bromide"}, {"product": "COPO.NC(Br)=C=O", "reaction_energy": 173, "barrier": 265, "error": 3}]}
{"reactant": "COCC(O)(C[SiH2]C)SC#N", "reactions_kj_mol": [{"product": "COCC(=O)C[SiH2]C.N=C=S", "reaction_energy": 20, "barrier": 71, "error": 3}, {"product": "COCC(=O)C[SiH2]C.N#CS", "reaction_energy": 55, "barrier": 124, "error": 3}]}
{"reactant": "C=C(O)C#CC(=C)OCN", "reactions_kj_mol": [{"product": "C=C(O)C#CC(C)=O.C=N", "reaction_energy": 37, "barrier": 160, "error": 3}, {"product": "NCOC1=C=C=C(O)CC1", "reaction_energy": 126, "barrier": 327, "error": 9, "type": "ring closure (ring of 6)"}, {"product": "C=C=C=C=C(CO)OCN", "reaction_energy": 90, "barrier": 400, "error": 3, "type": "[1,5] shift of a group"}]}